[1,3] hydrogen shift: 15 computed examples (gas phase, electronic energies; closed-shell steps only; from a machine-learned potential)

(reaction energy; kJ/mol)
CC(=O)CC(=O)C[N+](=O)[O-]>>CC(=O)CC(=O)/C=[N+](/[O-])O  23 ± 3
NCC(=O)CCCl>>N/C=C(/O)CCCl  43 ± 2
CC(=O)CS(C)=O>>C/C([O-])=C/[S+](C)O  54 ± 2
CS(=O)(=O)CC(=O)CCC#N>>C=S(=O)(O)CC(=O)CCC#N  197 ± 3
O=NOCC(=O)CF>>O=NOC/C(O)=C\F  43 ± 2
COCCC(C)=O>>C=C(O)CCOC  40 ± 1
CC(=O)OCC(=O)CN>>CC(=O)O/C=C(/O)CN  44 ± 3
CS(=O)(=O)CC(=O)CC1CCC1>>CS(=O)(O)=CC(=O)CC1CCC1  150 ± 4
CC(C)(C)CC(=O)CN[N+](=O)[O-]>>CC(C)(C)CC(=O)C/N=[N+](\[O-])O  40 ± 4
CS(=O)(=O)CC(=O)CB(O)O>>C=S(=O)(O)CC(=O)CB(O)O  176 ± 3
O=C(C[SiH3])CCCO>>OCC/C=C(/O)C[SiH3]  54 ± 2
CC(=O)CC(=O)C[SiH3]>>CC(=O)/C=C(\O)C[SiH3]  -13 ± 2
CC(=O)CS(C)(=O)=O>>C/C(O)=C/S(C)(=O)=O  12 ± 2
C/C=C/NN(N)C(C)=S>>C=C(S)N(N)N/C=C/C  80 ± 3
COCC(=O)CS>>COC/C(O)=C\S  34 ± 2